Calculated relative energies of isomers, kJ/mol (electronic energies, gas phase; best shapes found)

isomer,energy
Fc1cc[nH]n1,0
Fc1ccn[nH]1,16 ± 2
N=C=CC(=N)F,65 ± 2
FC1C=CN=N1,137 ± 2
Fc1c[c-][nH+][nH]1,221 ± 2

---

isomer,energy
CC(C)c1cc(OC(F)(F)F)n[nH]1,0
CC(C)c1cc(OC(F)(F)F)[nH]n1,10 ± 4
CC(C)N=C=CC(=N)OC(F)(F)F,86 ± 4
CC(C)C1=CC(OC(F)(F)F)N=N1,122 ± 4

---

isomer,energy
Fc1cc(Cl)[nH]n1,0
Fc1cc(Cl)n[nH]1,10 ± 2
FC1C=C(Cl)N=N1,131 ± 2

---

isomer,energy
CC(=O)Nc1cc(C)n[nH]1,0
C/C(O)=N\c1cc(C)n[nH]1,45 ± 3
CC(=O)/N=C1/CC(C)=NN1,58 ± 3
CC1=N[NH2+]C(/N=C(/C)[O-])=C1,152 ± 3

---

isomer,energy
O=C1C=NSCCS1,0
O[C@]12C=NS[C@H]1CS2,4 ± 2
C=CS/N=C\C(O)=S,53 ± 2
O=C/C=N\SCC=S,90 ± 2
O=C=CNSCC=S,131 ± 2
OC1=C=NSCCS1,140 ± 2
O=C=C=NSCCS,168 ± 2

---

isomer,energy
CCS[Si](C)(C)N,0
CSCN[SiH](C)C,146 ± 2
CCSN[SiH](C)C,148 ± 2